Easiest reactions found, calculated (electronic energies, gas phase; products apart; from a machine-learned potential, ±0.6 kcal/mol)

From N[C@H]1CO[C@@]1(O)C=O

| product | reaction energy (kcal/mol) | barrier (kcal/mol) | kind |
|---|---|---|---|
| NC(CO)C(=O)C=O | -11 | 43 |  |
| N[C@H]1CO[C@]12O[C@H]2O | 16 | 48 |  |
| O[C@@H]1N[C@H]2CO[C@@]12O | 12 | 48 |  |
| N/C=C/O/C(O)=C\O | 13 | 53 |  |
| C=O.N/C=C(/O)C=O | 9 | 53 | retro-[2+2] cycloaddition |
| COC(O)(C=N)C=O | -1 | 94 |  |